Isomers by computed energy, kJ/mol (gas phase, no zero-point energy; best shapes found; ±3 kJ/mol)

C=C(CC)[C@H](C)[C@H](C)S ≈ CCC(C)(C)C(C)C=S < CCC(C)(CC)CC=S < CC[C@@]1(C)C[C@H](S)[C@H]1C
0, 0, 1, 3

S=C1COC2=C(N1)OC2 < C=C([S-])[N+]#CC(=O)CO < OCC1=C=NC(=S)CO1
0, 44, 90

COC1(CO)CN1C < CONC/C(C)=C/O < CON1CC1(C)CO
0, 56, 94

C=C(Br)C(O)C=C=O < C=C(Br)C=C=C(O)O < C=C(Br)C(O)C#CO < C[C@@]1(Br)O[C@@H]1C#CO < OC#C[C@@]1(O)C[C@@H]1Br < C=C(Br)/C(O)=C\[C]O
0, 64, 134, 158, 163, 169

C[C@@H]1CCC[C@@](N)(C#N)C1 < CC1(C)CCC(N)(C#N)C1 < C=CC(N)(C#N)CC(C)C < CC(C)C[C@@]1(C#N)N[C@@H]1C
0, 22, 107, 129

CC(=O)C(N)(C#N)CF < N#CC(N)(CF)CC=O < N#C[C@@](N)(CF)[C@@H]1CO1
0, 14, 109